Loss of formaldehyde: 15 computed examples (gas phase, electronic energies; products apart; closed-shell steps only; machine-learned potential)

barrier, reaction energy in kJ/mol
C=C(OCO)C(O)CC → C=O.CCC(O)C(C)=O: 150 ± 2, +5 ± 2
CC(=O)C(C)(N)CO → C/C(N)=C(\C)O.C=O: 180 ± 2, +127 ± 2
O=CC(=O)CO → C=O.O=CC=O: 484 ± 1, +108 ± 1
COC1CCN/C1=C(/C)Br → C=O.CC(Br)C1=CCCN1: 215 ± 3, +47 ± 3
C/C(N)=C(\CC=N)OCO → C/C(N)=C(/O)CC=N.C=O: 195 ± 3, +50 ± 3
COO/C=C/CF → C=O.O=CCCF: 73 ± 2, -224 ± 2
OCN/C=C\F → C=O.N=CCF: 207 ± 2, +69 ± 2
COC(=O)CC(=O)Cl → C=O.O=C(Cl)C[C]O: 453 ± 2, +360 ± 2
C/C=C\COC → C=CCC.C=O: 205 ± 1, +36 ± 1
CCC/C(=N\CC=O)OC → C=O.CCC[C]NCC=O: 370 ± 3, +245 ± 3
O=CCC=O → C=C=O.C=O: 297 ± 1, +108 ± 1
CC(=O)CN(C)CO → C=O.CNCC(C)=O: 164 ± 2, +75 ± 2
O=CC[SiH3] → C=O.C=[SiH2]: 295 ± 1, +213 ± 1
COO/C=C\CCN → C=O.NCCCC=O: 56 ± 2, -232 ± 2
COC/C=C/C(C)C → C=CCC(C)C.C=O: 204 ± 2, +41 ± 1